Calculated reactions and barriers (gas phase, electronic energies; from a machine-learned potential, ±0.8 kcal/mol)

CC(/C(C)=C1/OC=NS[SiH2:2]1)=[NH:1]>>C/C(C1=[SiH:2]SN=CO1)=C(\C)[NH2:1]
broken Si2–H3; formed N1–H3
ΔE +21 kcal/mol   Ea = 45 kcal/mol

C/C(C([CH3:1])=[NH:2])=C1\OC=NS[SiH2]1>>C/C(C(=[CH2:1])[NH2:2])=C1\OC=NS[SiH2]1
broken C1–H3; formed N2–H3
ΔE -1 kcal/mol   Ea = 67 kcal/mol